Loss of carbon dioxide: 7 computed examples (gas phase, no zero-point energy; products apart; closed-shell steps only; machine-learned potential)

barrier, reaction energy in kJ/mol
CC[C@@H](F)[C@@](C)(P)C(=O)O>>CC[C@@H](F)[C@@H](C)P.O=C=O  321 ± 3  -25 ± 3
NC#CC(=O)O>>C#CN.O=C=O  229 ± 2  -19 ± 2
C=CNOC(=O)Cl>>N=CCCl.O=C=O  144 ± 2  -227 ± 2
O=C=NSC(=O)O>>O=C=NS.O=C=O  187 ± 2  -15 ± 2
O=C=NSC(=O)O>>O=C=O.OC#[N+][S-]  209 ± 2  143 ± 2
O=c1ncoo1>>N=C=O.O=C=O  165 ± 9  -337 ± 2
CCOC(=N)C(=O)O>>CCOC=N.O=C=O  322 ± 2  -30 ± 2